Partners for CN(C)/C=C\C#N: lowest calculated barriers found (gas phase, electronic energies; reactants and products apart; closed-shell steps only)

barrier and reaction energy in kJ/mol
acetic acid → CC(=O)OC(CC#N)N(C)C   69 ± 3   -45 ± 3
phosphaethene → CN(C)C1C=C=NPC1   119 ± 3   21 ± 3
hydrogen sulfide → CN(C)C(S)CC#N   120 ± 2   -55 ± 2
cyclopentadiene → CN(C)/C=C\C(=N)C1C=CC=C1   151 ± 4   -5 ± 4
hydroxylamine → CN(C)C(CC#N)ON   165 ± 3   -53 ± 3
silane → C=CC#N.CN(C)[SiH3]   188 ± 2   -51 ± 2
methyl vinyl ether → C/N=C(/C=C\N(C)C)CC=O   336 ± 9   -46 ± 3